Calculated start, saddle point and product (electronic energies, gas phase; ±6 kJ/mol)

C=C=CS[C@@H]1N(N)[C@]1(C)O → C=C=CSCC(C)(O)N=N

20
reactant, positions in Å
C -1.58 -1.22 -4.13
C -1.06 -1.04 -2.95
C -0.50 -0.88 -1.77
S -1.39 -1.01 -0.25
C -0.53 0.25 0.66
N 0.95 0.22 0.58
N 1.47 1.57 0.49
C 0.29 -0.10 1.85
C 0.37 0.81 3.03
O 0.41 -1.42 2.24
H -1.64 -2.22 -4.55
H -1.95 -0.40 -4.72
H 0.56 -0.73 -1.66
H -0.97 1.24 0.63
H 2.48 1.45 0.50
H 1.26 1.86 -0.46
H 1.31 0.63 3.55
H 0.33 1.85 2.72
H -0.45 0.59 3.72
H 0.18 -1.96 1.47

20
transition state, 161 kJ/mol above the reactant
C -3.17 -0.55 -3.44
C -2.18 -0.70 -2.59
C -1.21 -0.85 -1.73
S -1.23 -0.07 -0.15
C 0.44 0.30 0.10
N 2.38 0.47 1.38
N 2.15 1.71 1.05
C 1.08 -0.16 1.46
C 0.25 0.26 2.66
O 1.24 -1.55 1.53
H -4.04 -1.20 -3.40
H -3.14 0.21 -4.20
H -0.37 -1.51 -1.93
H 1.07 0.04 -0.75
H 2.98 2.15 0.67
H 1.16 1.67 0.45
H 0.76 -0.05 3.57
H 0.12 1.34 2.66
H -0.73 -0.22 2.61
H 2.00 -1.77 0.98

20
product, -62 kJ/mol relative to the reactant
C -2.83 -1.57 -3.21
C -2.08 -1.33 -2.16
C -1.35 -1.09 -1.10
S -1.56 0.40 -0.18
C 0.15 0.96 -0.01
N 2.35 0.84 0.94
N 2.43 1.96 1.46
C 0.99 0.24 1.04
C 0.42 0.33 2.44
O 1.15 -1.12 0.73
H -3.81 -2.02 -3.11
H -2.48 -1.33 -4.20
H -0.66 -1.82 -0.71
H 0.64 0.90 -0.99
H 3.40 2.28 1.31
H 0.08 2.02 0.26
H 1.09 -0.16 3.13
H 0.29 1.38 2.72
H -0.55 -0.17 2.46
H 1.89 -1.19 0.11

Bond lengths, start to saddle to product (Å; atoms in order): C5-N6 1.48, 2.33, 2.40; N7-H16 1.02, 1.16, 2.64; C5-H16 2.65, 1.59, 1.09